Loss of hydrogen fluoride: 4 computed examples (gas phase, electronic energies; products apart; closed-shell steps only; from a machine-learned potential, ±3 kJ/mol)

(barrier, reaction energy; kJ/mol)
CC1(F)N=CCOC1=N>>Cc1nccoc1=N.F  213  7
CCC(=S)C(C)(F)CO>>C=C(CO)C(=S)CC.F  228  69
C[C@@H]1N[C@]1(F)CS>>CC1N/C1=C\S.F  255  99
C/C(F)=C1\[SiH2]CCNC1C>>C=C=C1[SiH2]CCNC1C.F  291  108